Calculated reaction energies (gas phase, electronic energies; products apart; machine-learned potential, ±3 kJ/mol)

CC(=O)[C@@H](C)NB[C@@H:1]([CH3:2])[Br:3] → CC(=O)C(C)NB[CH:1]=[CH2:2].[BrH:3] (loss of hydrogen bromide): broken C1-Br3, C2-H4; formed Br3-H4; energy change 94 kJ/mol

CC(=O)[C@@H](C)N[BH:1][C@H:2](Br)[CH3:3] → Br[CH:2]=[CH2:3].CC(=O)C(C)N[BH2:1] (fragmentation): broken B1-C2, C3-H4; formed B1-H4; energy change 153 kJ/mol

CC(=[O:1])[C@@H:2](C)NB[C@@H](C)Br → C/C([OH:1])=[C:2](/C)NBC(C)Br ([1,3] hydrogen shift): broken C2-H3; formed O1-H3; energy change 38 kJ/mol

C[C@@H](N[BH:3][C@@H](C)Br)[C:1](C)=[O:2] → C[C@H]1N[B:3]([C@@H](C)Br)[C@@:1]1(C)[OH:2] (rearrangement): broken B3-H4; formed C1-B3, O2-H4; energy change 54 kJ/mol

C[C@@H](Br)BN[C@@H:2]([C:1](C)=O)[CH3:3] → CC(Br)BN[CH:2]=[CH2:3].C[CH:1]=O (loss of acetaldehyde): broken C1-C2, C3-H4; formed C1-H4; energy change 116 kJ/mol

C[C@@H](Br)BN[C@H:3](C)[C:2](=O)[CH3:1] → CC(Br)BN[CH2:3]C.O=[C:2]=[CH2:1] (loss of ketene): broken C1-H4, C2-C3; formed C3-H4; energy change 116 kJ/mol

---

CSN[C:1](C)([OH:2])[Br:3] → CSN[C:1](C)=[O:2].[BrH:3] (loss of hydrogen bromide): broken C1-Br3, O2-H4; formed Br3-H4; energy change 0 kJ/mol